Loss of ethylene, calculated barrier and reaction energy (gas phase, electronic energies; products apart, ions in contact; closed-shell steps only)

(barrier, reaction energy; kJ/mol)
- CCOC(C)=C=CCl → C=C.CC(=O)/C=C\Cl: 199 ± 2, -15 ± 2
- C=CC#CN(C)CC → C=C.C=CC=C=NC: 208 ± 3, +36 ± 3
- C=C(O)C(Cl)(C#N)CC → C=C.C=C(O)C(Cl)=C=N: 288 ± 3, +215 ± 3
- CCOC(C)=C=CCl → C=C.CC(O)=C=CCl: 303 ± 2, +83 ± 2
- CC=C=NSCOCC → C=C.CC=C=NSCO: 314 ± 3, +76 ± 3
- C=CC#CN(C)CC → C=C.C=CC#CNC: 324 ± 2, +96 ± 2
- CC/N=C(\F)C(C)N → C=C.CC(N)C(=N)F: 328 ± 2, +88 ± 2
- CCn1c(Cl)c[nH]c1=S → C=C.S=c1[nH]cc(Cl)[nH]1: 333 ± 3, +113 ± 3
- C=CN(CC)N=C → C=C.C=CNN=C: 334 ± 2, +90 ± 2
- C=CC(C)(S)N(C)C=O → C=C.CC(=S)N(C)C=O: 365 ± 3, +36 ± 3
- Cc1ccc([CH+]CCCl)cc1 → C=C.Cc1ccc([CH+]Cl)cc1: 370 ± 9, +124 ± 3
- C=CC(P)P(C)C → C=C.CP(C)C=P: 400 ± 9, +105 ± 2